Isomers, calculated energies in kJ/mol (gas phase, no zero-point energy; best shapes found; ±3 kJ/mol)

| isomer | energy |
|---|---|
| C/C([SiH3])=C(/C)SC=O | 0 |
| C/C([SiH3])=C(/C)OC=S | 38 |
| C=C([SiH3])[C@]1(C)S[C@@H]1O | 41 |

| isomer | energy |
|---|---|
| C=NO[C@H]1CN[C@H](F)C1=C | 0 |
| C=NO/C=C(\C)C(F)N=C | 51 |
| C=N[C@H](F)C(=C)[C@H]1ON1C | 111 |

| isomer | energy |
|---|---|
| CC[C@H]1OCN(C)[C@@H]1C | 0 |
| C=C(C)OCN(C)CC | 52 |
| C/C=C/OCN(C)CC | 83 |
| C=CCOCN(C)CC | 98 |
| CCN(C)COC1CC1 | 118 |

| isomer | energy |
|---|---|
| CS/C=C/C(F)C(C)=S | 0 |
| C=C(SC)C(F)/C=C/S | 20 |
| CSC(C)(C=C=S)CF | 21 |
| C=C(SC)C(F)CC=S | 21 |
| CS[C@]1(C)[C@@H](F)[C@@H]1C=S | 44 |
| C[C-]1C(F)C=CS[S+]1C | 130 |